Easiest reactions found, calculated (gas phase, no zero-point energy; reactants and products apart; closed-shell steps only; machine-learned potential)

CC1(C)CNC(O)C1
  CC(C)(CN)CC=O   barrier 38.7 ± 0.6 kcal/mol, ΔE 6.0 ± 0.6 kcal/mol
  CC1(C)CC=NC1.O   barrier 48.6 ± 0.6 kcal/mol, ΔE 8.2 ± 0.6 kcal/mol
  CC1(C)[CH-]C(O)[NH2+]C1   barrier 78.5 ± 0.6 kcal/mol, ΔE 70.3 ± 0.6 kcal/mol
  C=NC(O)CC(C)C   barrier 104.5 ± 0.6 kcal/mol, ΔE 15.3 ± 0.6 kcal/mol

CC#CCOC(=O)OC.CNC
  CC#CCOC(=O)CNC.CO   barrier 85.0 ± 0.8 kcal/mol, ΔE 4.1 ± 0.8 kcal/mol
  CC#CCOC(O)(CNC)OC   barrier 85.6 ± 0.8 kcal/mol, ΔE 3.8 ± 0.8 kcal/mol

C#CN(O)/C(=N\O)C(C)(C)Cl
  C#CN(O)/C(=N\O)C(=C)C.Cl   barrier 53.4 ± 0.8 kcal/mol, ΔE 16.2 ± 0.8 kcal/mol
  CC1(Cl)CC[C]N(O)/C1=N\O   barrier 53.7 ± 0.8 kcal/mol, ΔE -11.1 ± 0.8 kcal/mol
  C#CN(O)C(N=O)=C(C)C.Cl   barrier 59.4 ± 2.1 kcal/mol, ΔE 27.0 ± 0.8 kcal/mol

C1CC2N=C2N1.S=C1CCCP1
  CCCPC(=S)N1CCC2N=C21   barrier 85.9 ± 0.9 kcal/mol, ΔE -11.9 ± 0.8 kcal/mol